Calculated relative energies of isomers, kJ/mol (gas phase, no zero-point energy; best shapes found; from a machine-learned potential, ±2 kJ/mol)

C=C(Br)/C(=C\C)CC  0
C=CC(CC)C(=C)Br  13
C=C(Br)C1(CC)CC1  25

CC1=NC[Si@@H](Cl)[C@]1(C)Cl  0
C=C1NC[Si@@H](Cl)[C@]1(C)Cl  34
C=C=NC[Si@@H](Cl)[C@H](C)Cl  111